Computed reactions and their energies (gas phase, electronic energies; relative to separate molecules; ±0.04 eV)

Reactant: CNC(C)(C)N.N=c1[c-][nH+]c(Br)no1
Product: CNC(C)(C)NC1NC(Br)=NOC1=N
Reaction energy: -2.67 eV